Computed reactions, easiest found (electronic energies, gas phase; reactants and products apart; from a machine-learned potential, ±2 kJ/mol)

Start: C#CCF.CCO
→ CCO/C=C/CF: ΔE -152 kJ/mol, barrier 185 kJ/mol  (addition)
→ C=C(CF)OCC: ΔE -156 kJ/mol, barrier 197 kJ/mol  (addition)

---

Start: C=[O+][O-].CF
→ C=O.OCF: ΔE -395 kJ/mol, barrier 96 kJ/mol
→ OOCCF: ΔE -223 kJ/mol, barrier 110 kJ/mol  (addition)
→ COOCF: ΔE -222 kJ/mol, barrier 189 kJ/mol

---

Start: CC(=O)OCF.O=CO
→ CC(O)(OC=O)OCF: ΔE 7 kJ/mol, barrier 71 kJ/mol  (addition)
→ CC(=O)OC=O.OCF: ΔE 62 kJ/mol, barrier 171 kJ/mol
→ C=C(OCF)OC(O)O: ΔE 120 kJ/mol, barrier 196 kJ/mol  (addition)
→ C.O=COC(=O)OCF: ΔE 40 kJ/mol, barrier 362 kJ/mol